Easiest reactions found, calculated (gas phase, no zero-point energy; reactants and products apart; closed-shell steps only)

Reactions of COC(=O)C(=O)/C=C\CO
→ COC(=O)/C(O)=C/C1CO1: activation energy 33.4 ± 0.5 kcal/mol   ΔE +11.1 ± 0.4 kcal/mol
→ COC(=O)C1(O)C=CCO1: activation energy 39.1 ± 0.5 kcal/mol   ΔE -8.2 ± 0.4 kcal/mol
→ COC(=O)C(=O)CC1CO1: activation energy 65.6 ± 0.4 kcal/mol   ΔE +11.7 ± 0.4 kcal/mol
→ COC=O.O=C=C/C=C\O: activation energy 69.8 ± 0.4 kcal/mol   ΔE +20.4 ± 0.4 kcal/mol
→ C=C=CC(=O)C(=O)OC.O: activation energy 72.7 ± 0.5 kcal/mol   ΔE +22.3 ± 0.4 kcal/mol  (loss of water)
→ COC(=O)C(O)=C=CCO: activation energy 72.9 ± 0.4 kcal/mol   ΔE +17.4 ± 0.4 kcal/mol  ([1,3] hydrogen shift)


Reactions of C[C@@]12O[C@@H]1C[C@@H]2N
→ CC(=O)[C@H]1C[C@@H]1N: activation energy 47.0 ± 0.5 kcal/mol   ΔE -25.1 ± 0.5 kcal/mol
→ CC1=[O+][CH-]CC1N: activation energy 49.5 ± 2.1 kcal/mol   ΔE +21.2 ± 0.5 kcal/mol  (ring opening)
→ C=CO/C(C)=C/N: activation energy 51.0 ± 2.1 kcal/mol   ΔE -8.2 ± 0.5 kcal/mol
→ C[C@]12N[C@H]1C[C@H]2O: activation energy 57.1 ± 0.5 kcal/mol   ΔE -0.6 ± 0.5 kcal/mol
→ C=C1[C@H](O)C[C@@H]1N: activation energy 61.7 ± 0.5 kcal/mol   ΔE -8.4 ± 0.5 kcal/mol
→ C[C@@]1(O)C=C[C@@H]1N: activation energy 64.4 ± 0.5 kcal/mol   ΔE -10.1 ± 0.5 kcal/mol
→ C[C@H]1O[C@@]1(C)C=N: activation energy 86.8 ± 0.5 kcal/mol   ΔE -11.8 ± 0.5 kcal/mol


Reactions of COC(=O)/C=C\CO
→ CO.O=C=C/C=C/O: activation energy 63.1 ± 0.4 kcal/mol   ΔE +38.0 ± 0.3 kcal/mol  (loss of methanol)
→ C=CC(=O)OC.C=O: activation energy 97.0 ± 0.3 kcal/mol   ΔE +20.3 ± 0.3 kcal/mol  (loss of formaldehyde)


Reactions of O=C/C=C/C(O)O
→ O.O=C/C=C/C=O: activation energy 47.2 ± 0.3 kcal/mol   ΔE +8.8 ± 0.3 kcal/mol  (loss of water)
→ O/C=C\[C@@H]1O[C@H]1O: activation energy 52.6 ± 0.3 kcal/mol   ΔE +18.5 ± 0.3 kcal/mol
→ OC(O)C1C=CO1: activation energy 52.7 ± 0.3 kcal/mol   ΔE +25.4 ± 0.3 kcal/mol  (ring closure (ring of 4))
→ O/C=C\[C@@H]1O[C@@H]1O: activation energy 52.9 ± 0.3 kcal/mol   ΔE +16.1 ± 0.3 kcal/mol
→ O=CC[C@@H]1O[C@@H]1O: activation energy 70.1 ± 0.3 kcal/mol   ΔE +15.2 ± 0.3 kcal/mol
→ OC=C=CC(O)O: activation energy 71.5 ± 0.3 kcal/mol   ΔE +24.5 ± 0.3 kcal/mol  ([1,3] hydrogen shift)
→ O.O=CC=C=CO: activation energy 75.5 ± 0.3 kcal/mol   ΔE +31.6 ± 0.3 kcal/mol  (loss of water)
→ OC(O)C1=CC1O: activation energy 77.3 ± 0.3 kcal/mol   ΔE +41.3 ± 0.3 kcal/mol
→ C=CC=O.O=CO: activation energy 82.5 ± 0.3 kcal/mol   ΔE +1.2 ± 0.3 kcal/mol  (loss of formic acid)
→ O/C=C/C=C(O)O: activation energy 94.5 ± 0.3 kcal/mol   ΔE +3.7 ± 0.3 kcal/mol  ([1,5] hydrogen shift)


Reactions of C/N=C(S)\N=C(/CCl)C(C)O
→ CNC(=S)/N=C(\CCl)C(C)O: activation energy 25.2 ± 0.8 kcal/mol   ΔE -13.1 ± 0.8 kcal/mol  ([1,3] hydrogen shift)
→ C=N/C(S)=N\[C@@H](CCl)[C@@H](C)O: activation energy 38.3 ± 0.8 kcal/mol   ΔE +4.9 ± 0.8 kcal/mol  ([1,5] hydrogen shift)


Reactions of COC(=O)C(=O)/C=C/C(O)c1ccco1
→ COC(=O)C(=O)/C=C/C=O.c1ccoc1: activation energy 80.7 ± 0.6 kcal/mol   ΔE +15.7 ± 0.6 kcal/mol


Reactions of C#CC(C)C1CCC1
→ C1=CCC1.C=C=CC: activation energy 61.7 ± 0.4 kcal/mol   ΔE +28.8 ± 0.3 kcal/mol
→ C#C[C@@H](C)[C@@H](C)C=C: activation energy 80.2 ± 2.0 kcal/mol   ΔE -3.7 ± 0.3 kcal/mol
→ C=C1C(C)C12CCC2: activation energy 81.6 ± 2.0 kcal/mol   ΔE +5.6 ± 0.3 kcal/mol
→ C=C1[C@H]2C[C@H](C2)[C@@H]1C: activation energy 85.2 ± 2.0 kcal/mol   ΔE -22.4 ± 0.3 kcal/mol


Reactions of CSN(C)N.OC1=NC1=S
→ CSN(C)[NH2+]C1([S-])N=C1O: activation energy 13.0 ± 0.7 kcal/mol   ΔE +4.4 ± 0.7 kcal/mol  (addition)


Reactions of CC(C)(C)C(O)/C=C/C(=O)OC(F)(F)F
→ CC(C)(C)C(O)C=C=C(O)OC(F)(F)F: activation energy 83.4 ± 1.1 kcal/mol   ΔE +41.3 ± 1.1 kcal/mol  ([1,3] hydrogen shift)
→ CC(C)C.O=C/C=C/C(=O)OC(F)(F)F: activation energy 91.7 ± 1.1 kcal/mol   ΔE +16.7 ± 1.1 kcal/mol


Reactions of CC[C@@](C)(O)[C@@H]1C[C@@]1(O)F
→ CC[C@@](C)(O)[C@@H]1CC1=O.F: activation energy 53.9 ± 0.7 kcal/mol   ΔE +19.7 ± 0.7 kcal/mol  (loss of hydrogen fluoride)
→ CC[C@@](C)(O)[C@H](C)C(=O)F: activation energy 66.5 ± 2.1 kcal/mol   ΔE -28.9 ± 0.7 kcal/mol
→ CCC(C)(O)CCC(=O)F: activation energy 70.6 ± 0.7 kcal/mol   ΔE -29.5 ± 0.7 kcal/mol


Reactions of CC(=O)OC(O)/C=C/C(=O)P(C)C
→ CC(=O)O.CP(C)C(=O)/C=C/C=O: activation energy 20.7 ± 0.9 kcal/mol   ΔE +12.4 ± 0.9 kcal/mol  (loss of acetic acid)
→ CC(=O)OC(/C=C/O)C(=O)P(C)C: activation energy 46.2 ± 0.9 kcal/mol   ΔE +6.8 ± 0.9 kcal/mol  ([3,3] sigmatropic shift)


Reactions of O=C(/C=C/CO)[N+](=O)[O-]
→ O=NOC(=O)/C=C/CO: activation energy 28.2 ± 0.6 kcal/mol   ΔE -11.8 ± 0.6 kcal/mol  ([1,2] shift of a group)
→ O=C=CC(CO)ON=O: activation energy 29.9 ± 0.6 kcal/mol   ΔE +1.6 ± 0.6 kcal/mol  ([2,3] sigmatropic shift)
→ O=C=C=CCO.O=NO: activation energy 43.0 ± 0.6 kcal/mol   ΔE +31.7 ± 0.6 kcal/mol